Calculated relative energies of isomers, kcal/mol (gas phase, electronic energies; best shapes found; ±0.6 kcal/mol)

ClCC1CCCCS1  0.0
ClCCC1CCCS1  0.0
S[C@H]1CCC[C@@H]1CCl  2.8
C=CC(Cl)CCCS  19.8
SCCC/C=C/CCl  20.2